Partners for C=C=C[N+](=O)[O-]: lowest calculated barriers found (electronic energies, gas phase; reactants and products apart; ±2 kJ/mol)

| partner | products | barrier (kJ/mol) | reaction energy (kJ/mol) |
|---|---|---|---|
| dimethylborane | C=CC(B(C)C)[N+](=O)[O-] | 19 | -212 |
| diazomethane | C=C1CN=NC1[N+](=O)[O-] | 31 | -196 |
| hydroxyborane | C=CC(BO)[N+](=O)[O-] | 69 | -209 |
| trimethylphosphine | C=C=CN1OP(C)(C)(C)O1 | 81 | -68 |
| silane | C=C/C=[N+](/[O-])O[SiH3] | 101 | -243 |
| hydrogen cyanide | C=C1C=[N+]([O-])OC=N1 | 105 | -128 |
| phosphine | C=C=CN1O[PH3]O1 | 127 | -7 |
| water | C#C/C=[N+](/[O-])O.O | 128 | 42 |
| methylamine | C=C(/C=[N+](/[O-])O)CN | 193 | -125 |
| methanol | C=C(/C=[N+](/[O-])O)CO | 196 | -124 |